Isomers by computed energy, kcal/mol (electronic energies, gas phase; best shapes found; machine-learned potential, ±0.8 kcal/mol)

CC(=O)/C(=C\CCl)C(=O)CS < C/C(O)=C(/C=C/Cl)C(=O)CS < CC(=O)/C(=C\CCl)C1(O)CS1 < C=C(O)/C(=C\CCl)C(=O)CS < O=C(CS)C1(CCCl)CC1=O
0, 5, 8, 11, 22

BN(C)CCC < CCC1[BH2-][NH+]1C < [BH3-]/[N+](C)=C\CC
0, 24, 25